Isomers, calculated energies in kJ/mol (gas phase, no zero-point energy; best shapes found; machine-learned potential, ±2 kJ/mol)

C=C(/C=N/C)C(C)N < C=CC(N)C/C=N/C < C=C1[C@H](N)C[C@@H]1NC
0, 29, 65